Calculated reactions, lowest barriers found (gas phase, electronic energies; reactants and products apart; closed-shell steps only)

reaction, barrier, reaction energy (kJ/mol)
CC=C=NC(F)/C=N/CNC -> C=N.C=NCC(F)N=C=CC | 181 ± 3 | 75 ± 3
CC=C=NC(F)/C=N/CNC -> CCC#[N+][C-](F)/C=N/CNC | 266 ± 3 | 84 ± 3
CC=C=NC(F)/C=N/CNC -> CC=C=N/C(F)=C\NCNC | 289 ± 3 | 0 ± 3
CC=C=NC(F)/C=N/CNC -> CC=C=NC=C=NCNC.F | 290 ± 3 | 89 ± 3
N=COC(=N)OC(O)CN -> N=COC(=N)O.NCC=O | 201 ± 3 | 50 ± 3
N=COC(=N)OC(O)CN -> N/C=C/O.N=COC(N)=O | 204 ± 3 | 12 ± 3
N=COC(=N)OC(O)CN -> N#COC(O)CN.NC=O | 227 ± 3 | 38 ± 3
N=COC(=N)OC(O)CN -> N#COC=N.NCC(O)O | 316 ± 3 | 101 ± 3
C1NC12OS2.C=c1ooc(=S)c1=C -> C=C1OOC(S)=C1C[C@H]1N[C@@]12OS2 | 166 ± 4 | -76 ± 4
C[Si](C)(C)C=O.Cc1coc(Br)c1 -> CC1=C[C@]2(Br)O[C@H]1[C@H]([Si](C)(C)C)O2 | 81 ± 4 | -26 ± 4
C[Si](C)(C)C=O.Cc1coc(Br)c1 -> C=C1C=C(Br)O[C@H]1[C@@H](O)[Si](C)(C)C | 110 ± 4 | -39 ± 4
C[Si](C)(C)C=O.Cc1coc(Br)c1 -> CC1=CC(Br)(C(=O)[Si](C)(C)C)OC1 | 172 ± 4 | -97 ± 4
C[Si](C)(C)C=O.Cc1coc(Br)c1 -> CC1=C[C@H](Br)O[C@H]1C(=O)[Si](C)(C)C | 181 ± 4 | -95 ± 4
C[Si](C)(C)C=O.Cc1coc(Br)c1 -> C[C@H]1C=C(Br)O[C@@H]1C[Si](C)(C)C=O | 415 ± 4 | -34 ± 4
CC/N=C(\Br)C(C)F -> Br.CCN=C=C(C)F | 188 ± 2 | 164 ± 3
CC/N=C(\Br)C(C)F -> C=C/C(Br)=N/CC.F | 265 ± 2 | 51 ± 2
CC/N=C(\Br)C(C)F -> CCN/C(Br)=C(\C)F | 299 ± 2 | 48 ± 2
CC/N=C(\Br)C(C)F -> C=C.CC(F)C(=N)Br | 332 ± 2 | 100 ± 2
CC/N=C(\Br)C(C)F -> CC(F)Br.[C-]#[N+]CC | 356 ± 2 | 109 ± 2
CC/N=C(\Br)C(C)F -> C/C=N\C(Br)=C\C.F | 374 ± 3 | 76 ± 2
CO[C@]12C[C@H]1CC(=N)[C@@H]2C -> CO[C@]12C[C@H]1CC(N)=C2C | 316 ± 3 | 4 ± 3
CO[C@]12C[C@H]1CC(=N)[C@@H]2C -> C/C=C(/N)CC1C=C1OC | 329 ± 3 | 193 ± 3
CO[C@]12C[C@H]1CC(=N)[C@@H]2C -> CO[C@]1(C)C=CC(=N)[C@@H]1C | 330 ± 3 | -42 ± 3
CO[C@]12C[C@H]1CC(=N)[C@@H]2C -> CO[C@]1([C@@H](C)C#N)C[C@H]1C | 405 ± 3 | 3 ± 3
O[C@H]1S[C@H]1N=C=S -> O=CC(S)N=C=S | 144 ± 2 | -20 ± 2
O[C@H]1S[C@H]1N=C=S -> N=C=S.O=CC=S | 145 ± 2 | 56 ± 2
O[C@H]1S[C@H]1N=C=S -> OC(=S)/N=C\C=S | 172 ± 2 | 17 ± 2
O[C@H]1S[C@H]1N=C=S -> O/C=C(/S)N=C=S | 190 ± 2 | -19 ± 2
O[C@H]1S[C@H]1N=C=S -> OCC(=S)N=C=S | 191 ± 2 | -24 ± 2
O[C@H]1S[C@H]1N=C=S -> N#CS.O=CC=S | 215 ± 2 | 91 ± 2
O[C@H]1S[C@H]1N=C=S -> O=CS/C=N\C=S | 222 ± 2 | 21 ± 2
C=CSON(C)/C=C/C -> C=CS(=O)N(C)/C=C/C | 47 ± 9 | -142 ± 3
C[C@H]1OCC=C[C@]1(C)F -> C=C1C=CCOC1C.F | 245 ± 3 | 59 ± 3
C[C@H]1OCC=C[C@]1(C)F -> CC1=C(C)OCC=C1.F | 250 ± 3 | 43 ± 3
C[C@H]1OCC=C[C@]1(C)F -> CC1=CC=COC1C.F | 255 ± 3 | 37 ± 3
C[C@H]1OCC=C[C@]1(C)F -> C=CC(C)(F)/C=C\CO | 307 ± 3 | 82 ± 3
C[C@H]1OCC=C[C@]1(C)F -> C=CCC(C)(F)C(C)=O | 316 ± 3 | -8 ± 3
C[C@H]1OCC=C[C@]1(C)F -> CC1=C=CCOC1C.F | 331 ± 3 | 229 ± 3
C=C(Cl)OC1=CC1 -> C=C[C]OC(=C)Cl | 185 ± 2 | 50 ± 2
C=C(Cl)OC1=CC1 -> C#CCl.O=C1CC1 | 263 ± 2 | 57 ± 2
C=C(Cl)OC1=CC1 -> C[C-](Cl)[O+]=C1C=C1 | 268 ± 2 | 236 ± 9
C=C(Cl)OC1=CC1 -> C#COC1=CC1.Cl | 301 ± 2 | 179 ± 2
C/N=C(/ON)C(C)NC -> CNC(C)C(=O)N(C)N | 205 ± 3 | -140 ± 3
C/N=C(/ON)C(C)NC -> C.C=N/C(=C/NC)ON | 313 ± 3 | 114 ± 3
CCC1[Br+][BH-]1P -> CCC(P)BBr | 88 ± 2 | -91 ± 2
CCC1[Br+][BH-]1P -> CCCB(P)Br | 110 ± 2 | -123 ± 2
CCC1[Br+][BH-]1P -> CC(BP)CBr | 191 ± 2 | 11 ± 2
CCC1[Br+][BH-]1P -> B=P.CCCBr | 242 ± 2 | 138 ± 2